Loss of hydrogen chloride: 11 computed examples (electronic energies, gas phase; reactants and products apart; closed-shell steps only)

(reaction energy, barrier; kcal/mol)
CC(C)(C)C/N=C\Cl → Cl.[C-]#[N+]CC(C)(C)C: 17 ± 1, 36 ± 1
NC/C=N\CCl → C=N/C=C/N.Cl: 9 ± 1, 41 ± 1
C/C=N\CC(S)Cl → C/C=N\CC=S.Cl: 18 ± 1, 44 ± 1
CC1(Cl)CCNC1 → CC1=CNCC1.Cl: 16 ± 1, 49 ± 1
C/N=C\Cl.NN → C=NC.Cl.N=N: 20 ± 1, 50 ± 1
CC/C=C/C(Cl)CC → C/C=C\C=C\CC.Cl: 16 ± 1, 52 ± 1
BC(NCl)C(C)(C)OO → CC1(C)O[OH+][BH2-]C1=N.Cl: -28 ± 1, 52 ± 1
C=CC(C)(C)C1CN1Cl → C=CC(C)(C)C1=NC1.Cl: -2 ± 1, 60 ± 2
CP(C)(=O)CCCCCl → C=CCCP(C)(C)=O.Cl: 19 ± 1, 61 ± 1
CC(C)(C)C/N=C\Cl → CC1(C)CC=NC1.Cl: 3 ± 1, 65 ± 1
Cl[C@@H]1C2=NCCC[C@H]21 → C1=C2CCCN=C12.Cl: 31 ± 1, 75 ± 1